[2+2] cycloaddition, calculated reaction energy (gas phase, no zero-point energy; relative to separate molecules; from a machine-learned potential, ±0.8 kcal/mol)

(reaction energy; kcal/mol)
C=CC[SiH3].NCC=C=S → NC[C@H]1C(=S)C[C@@H]1C[SiH3]: -27.8
CN(S)C#CN.O=C=C1COO1 → CN(S)C1=C(N)C2(COO2)C1=O: -84.2
CSS/C=C\O.O=C=C(F)F → CSS[C@H]1C(=O)C(F)(F)[C@H]1O: -46.5
C/N=c1/ncos1.C=C=C=NCC → C=C1/C(=N/CC)N(C)C12N=COS2: -37.3